Calculated reactions, lowest barriers found (gas phase, electronic energies; reactants and products apart; closed-shell steps only; machine-learned potential)

C1=CCC=C1.CC(C)(C)CS(=O)(=O)Cl
→ CC(C)(C)C(C1CC=CC1)S(=O)(=O)Cl: Ea = 73.8 ± 1.0 kcal/mol, ΔE -15.1 ± 1.0 kcal/mol  (addition)

C#N.O=S(=O)(Cl)Cc1ccc(C(F)(F)F)cc1
→ O=S(=O)(Cl)CC1=C[C@H]2N=C[C@@H]1C=C2C(F)(F)F: Ea = 41.9 ± 1.2 kcal/mol, ΔE 20.1 ± 1.2 kcal/mol  ([4+2] cycloaddition)
→ O=S(=O)(Cl)C[C@@]12C=C[C@@](C(F)(F)F)(C=C1)C=N2: Ea = 47.4 ± 1.2 kcal/mol, ΔE 22.4 ± 1.3 kcal/mol  ([4+2] cycloaddition)
→ N=COS(=O)(Cl)=Cc1ccc(C(F)(F)F)cc1: Ea = 54.0 ± 1.2 kcal/mol, ΔE 41.0 ± 1.2 kcal/mol  (addition)

O=S(=O)(Cl)Cc1ccc(C(F)(F)F)cc1.[SiH4]
→ O=[SH](Cl)(Cc1ccc(C(F)(F)F)cc1)O[SiH3]: Ea = 45.3 ± 1.1 kcal/mol, ΔE 14.3 ± 1.1 kcal/mol  (addition)
→ O=S(=O)(Cl)CC1=CC([SiH3])C(C(F)(F)F)=CC1: Ea = 48.1 ± 1.1 kcal/mol, ΔE 1.1 ± 1.1 kcal/mol  (addition)
→ O=S(O)([SiH3])(Cl)Cc1ccc(C(F)(F)F)cc1: Ea = 75.0 ± 1.1 kcal/mol, ΔE 40.2 ± 1.1 kcal/mol  (addition)

CC1N=C(ON)CS1
→ C/C=N\C(C=S)ON: Ea = 68.6 ± 0.6 kcal/mol, ΔE 33.4 ± 0.6 kcal/mol
→ C/C=N/C(C=S)ON: Ea = 70.0 ± 0.6 kcal/mol, ΔE 30.6 ± 0.6 kcal/mol
→ C/C=N\C(=C/S)ON: Ea = 70.4 ± 0.6 kcal/mol, ΔE 29.7 ± 0.6 kcal/mol
→ C=CSCC(=N)ON: Ea = 79.9 ± 0.6 kcal/mol, ΔE 17.9 ± 0.6 kcal/mol
→ CC1=[NH+][C-](ON)CS1: Ea = 82.3 ± 0.6 kcal/mol, ΔE 48.6 ± 0.6 kcal/mol  ([1,2] hydrogen shift)

CCC1(C)OCSC(C)=C1Cl
→ C=O.CC/C(C)=C(\Cl)C(C)=S: Ea = 43.8 ± 0.8 kcal/mol, ΔE 31.6 ± 0.8 kcal/mol  (retro-[4+2] cycloaddition)
→ C=C.CC1=C(Cl)C(C)SCO1: Ea = 61.4 ± 0.8 kcal/mol, ΔE 27.7 ± 0.8 kcal/mol  (loss of ethylene)
→ C=C(CC)/C(Cl)=C(/C)SCO: Ea = 67.2 ± 0.8 kcal/mol, ΔE 15.3 ± 0.8 kcal/mol
→ C/C=C(\Cl)C(C)(CC)OC=S: Ea = 91.9 ± 2.1 kcal/mol, ΔE 14.2 ± 0.8 kcal/mol

C#CSC(C)F.CCN(C)C
→ CC(F)S[C]CCCN(C)C: Ea = 61.9 ± 0.8 kcal/mol, ΔE 6.4 ± 0.8 kcal/mol  (addition)

CCC1N=C1P.FC1C=CNO1
→ CC[C@H]1N[C@@]1(P)[C@H]1C=NO[C@@H]1F: Ea = 26.9 ± 0.9 kcal/mol, ΔE -39.6 ± 0.8 kcal/mol  (addition)
→ CC[C@H]1C(=P)N1[C@H]1C[C@@H](F)ON1: Ea = 27.5 ± 0.8 kcal/mol, ΔE -23.6 ± 0.8 kcal/mol  (addition)
→ CC[C@H]1[C@@H](P)N1[C@H]1C=C(F)ON1: Ea = 39.4 ± 0.9 kcal/mol, ΔE -19.2 ± 0.8 kcal/mol  (addition)

C=CO.O=S(=O)(Cl)CCl
→ O=CCS(=O)(O)(Cl)CCl: Ea = 40.4 ± 0.7 kcal/mol, ΔE 29.3 ± 0.7 kcal/mol  (addition)
→ CC(O)OS(=O)(Cl)=CCl: Ea = 41.2 ± 0.6 kcal/mol, ΔE 21.3 ± 0.6 kcal/mol  (addition)
→ C=COS(=O)(O)(Cl)CCl: Ea = 43.1 ± 0.6 kcal/mol, ΔE 34.6 ± 0.6 kcal/mol  (addition)
→ Cl.O=S(=O)(Cl)[C@H]1C[C@@H]1O: Ea = 51.2 ± 0.6 kcal/mol, ΔE -3.5 ± 0.6 kcal/mol
→ O=S(Cl)(=CCl)OCCO: Ea = 64.2 ± 0.7 kcal/mol, ΔE 32.9 ± 0.6 kcal/mol  (addition)

CC1(Cl)CC=CN1
→ Cc1ccc[nH]1.Cl: Ea = 18.8 ± 0.5 kcal/mol, ΔE -1.8 ± 0.5 kcal/mol  (loss of hydrogen chloride)
→ CC1=NC=CC1.Cl: Ea = 19.1 ± 0.5 kcal/mol, ΔE 12.1 ± 0.5 kcal/mol  (loss of hydrogen chloride)
→ C=C1CCC=N1.Cl: Ea = 70.3 ± 0.5 kcal/mol, ΔE 15.7 ± 0.5 kcal/mol  (loss of hydrogen chloride)

BO.N#CCS(=O)(=O)Cl
→ N#CC[SH](=O)(Cl)OBO: Ea = 26.5 ± 0.7 kcal/mol, ΔE 8.4 ± 0.6 kcal/mol  (addition)
→ BOS(=O)(O)(Cl)CC#N: Ea = 43.2 ± 0.7 kcal/mol, ΔE 36.3 ± 0.7 kcal/mol  (addition)

O=C1C(O)=C(Cl)[C@H]2O[C@@H]12
→ O=C=C(O)/C(Cl)=C\C=O: Ea = 40.0 ± 2.1 kcal/mol, ΔE 2.8 ± 0.6 kcal/mol
→ O=C1C=C(Cl)C(=O)C1O: Ea = 58.1 ± 2.1 kcal/mol, ΔE -22.4 ± 0.6 kcal/mol
→ O=C1C(=O)C(O)C=C1Cl: Ea = 70.7 ± 0.7 kcal/mol, ΔE -15.7 ± 0.6 kcal/mol
→ OC1=C(Cl)C2OC2=C1O: Ea = 83.8 ± 0.7 kcal/mol, ΔE 54.3 ± 0.6 kcal/mol  ([1,3] hydrogen shift)

C=CC(O)=C=C(N)C(=C)C
→ CC12CCC=C(O)C1=C2N: Ea = 35.4 ± 0.7 kcal/mol, ΔE 7.3 ± 0.7 kcal/mol
→ C=C(C)/C(N)=C1/CC=C1O: Ea = 37.0 ± 0.7 kcal/mol, ΔE -6.1 ± 0.7 kcal/mol  (ring closure (ring of 4))
→ C=CC(=O)C1=C(N)C1(C)C: Ea = 41.7 ± 0.7 kcal/mol, ΔE 4.5 ± 0.7 kcal/mol
→ CC1=C(N)C2=C(O)C2CC1: Ea = 45.2 ± 0.7 kcal/mol, ΔE 11.2 ± 0.7 kcal/mol
→ C=CC(=O)/C=C(/N)C(=C)C: Ea = 47.0 ± 0.7 kcal/mol, ΔE -23.8 ± 0.7 kcal/mol  ([1,3] hydrogen shift)
→ C=C(C)/C(N)=C1/CCC1=O: Ea = 82.0 ± 2.1 kcal/mol, ΔE -24.5 ± 0.7 kcal/mol